Addition, calculated (gas phase, no zero-point energy; relative to separate molecules; closed-shell steps only; from a machine-learned potential)

(barrier, reaction energy; kcal/mol)
C=P.COC(=O)C1C=CCC1>>C=P[C@@H]1CC[C@@H](C(=O)OC)C1  33 ± 1  -26 ± 1
CN.COC(=O)C1C=CCC1>>CN[C@@H]1CCC[C@H]1C(=O)OC  53 ± 1  -19 ± 1
N#CC1C=CCC1.O>>N=C(O)C1C=CCC1  54 ± 1  -10 ± 1
CCO.NC(=O)C1C=CCC1>>CCO[C@@H]1CCC[C@H]1C(N)=O  55 ± 1  -17 ± 1
C=C(C)C1C=CCC1.c1ccncc1>>C=C(C)C1=C[C@@H]([C@@H]2CC=CC=N2)CC1  48 ± 1  +1 ± 1
NC(=O)C1C=CCC1.NN>>NN[C@@H]1CC[C@H](C(N)=O)C1  47 ± 1  -21 ± 1
CNC(C)(Br)Br.O=CC(F)CO>>CN([C@@H](O)[C@@H](F)CO)C(C)(Br)Br  35 ± 1  -15 ± 1
C=P.CC(=O)CC1C=CCC1>>CC(=O)CC1=CC(CP)CC1  21 ± 1  -27 ± 1
CC(=O)CC1C=CCC1.[SiH4]>>C[C@@H](C[C@@H]1C=CCC1)O[SiH3]  36 ± 1  -35 ± 1
CC(C)C1C=CCC1.NO>>CC(C)[C@@H]1CC[C@H](NO)C1  53 ± 1  -20 ± 1
C#CC1C=CCC1.CNC>>C#C[C@@H]1CC[C@H](N(C)C)C1  47 ± 1  -20 ± 1
CS.CSC1C=CCC1>>CS[C@@H]1CC[C@@H](SC)C1  52 ± 2  -21 ± 1
C1=C[SiH2]1.CNNC=N>>CN/N=C\NC1C[SiH2]1  38 ± 1  -24 ± 1
CC(=O)O.CSC1C=CCC1>>CS[C@@H]1CC[C@@H](OC(C)=O)C1  37 ± 1  -15 ± 1
C=CO.SC1C=CCC1>>OCC[C@@H]1C=CC[C@@H]1S  43 ± 1  -19 ± 1
O=CC1C=CCC1.Oc1ccccc1>>O=C[C@@H]1CC[C@@H]([C@H]2C=CC=CC2=O)C1  33 ± 1  -4 ± 1
Br.C1=CC(c2ccco2)CC1>>Br[C@@H]1C=CO[C@H]1[C@H]1C=CCC1  27 ± 1  -3 ± 1
C=COC.NC1C=CCC1>>C=C(OC)[C@@H]1CC[C@H](N)C1  61 ± 2  -27 ± 1
C1=CCC=C1.CCC1C=CCC1>>CC[C@@H]1CC[C@@H](C2=CCC=C2)C1  96 ± 1  -25 ± 1
C1=CC(C2CC2)CC1.NO>>NO[C@@H]1CC[C@@H](C2CC2)C1  53 ± 1  -17 ± 1
C=C(C)C1C=CCC1.S>>C=C(C)[C@@H]1CC[C@@H](S)C1  45 ± 1  -19 ± 1
BO.NC1C=CCC1>>N[C@@H]1CCC[C@H]1BO  12 ± 1  -30 ± 1
CC#CC1C=CCC1.N>>CC#C[C@@H]1CC[C@H](N)C1  57 ± 1  -14 ± 1
C/C(O)=C(/O)S.OC1=C(Cl)SC1>>C[C@@](O)(C(O)=S)[C@@]1(O)CS[C@@H]1Cl  16 ± 1  -40 ± 1
C#[N+][O-].CCC1C=CCC1>>CC[C@@H]1C=C[C@H](/C=N\O)C1  51 ± 1  -34 ± 1